Calculated barriers for different R in [R]c1ccc[nH]1 with ozone ([3+2] cycloaddition) (gas phase, no zero-point energy; relative to separate molecules; lowest routes found; from a machine-learned potential, ±0.04 eV)

R = 4-(trifluoromethyl)phenyl: FC(F)(F)c1ccc(-c2ccc[nH]2)cc1.O=[O+][O-] → FC(F)(F)c1ccc([C@]23NC=C[C@H]2OOO3)cc1

| R | barrier relative to R = H (eV) | reaction energy (eV) |
|---|---|---|
| methoxy | -0.17 | -1.90 |
| cyanomethyl | -0.04 | -1.72 |
| H | 0.00 | -1.69 |
| difluoromethyl | 0.04 | -1.63 |
| trifluoromethoxy | 0.06 | -1.84 |
| chloro | 0.08 | -1.70 |
| 4-(trifluoromethyl)phenyl | 0.10 | -1.59 |
| methylsulfinyl | 0.18 | -1.57 |
| methylthio | 0.20 | -1.67 |
(R = H: 0.14 eV)